Hydrogen shift: 10 computed examples (electronic energies, gas phase; closed-shell steps only)

(barrier; kcal/mol)
CC([O-])(O)Cc1ccc(N)cc1 → CC(O)(O)Cc1c[c-]c(N)cc1: 71.0 ± 0.9
CNC1=NN[C@@H](C)C[C@H]1C → CNC1=N[NH2+][C@@H](C)[CH-][C@H]1C: 69.9 ± 0.7
CC1COC2=C1BNN2 → CC1C[OH+]c2n[nH][bH-]c21: 78.0 ± 0.6
CC([O-])(O)Cc1ccc(F)cc1 → CC(O)(O)Cc1c[c-]c(F)cc1: 70.9 ± 0.9
CC1(CBr)CCCN1 → CC1(CBr)C[CH-]C[NH2+]1: 75.6 ± 0.6
C#CCc1cccc(P(C)(C)=O)c1 → [CH-]=C=Cc1cccc([P+](C)(C)O)c1: 83.0 ± 1.0
CC([O-])(O)Cc1cccs1 → CC(O)(O)Cc1c[c-]cs1: 78.5 ± 0.7
CN1OCC1C#N → CN1[OH+]C[C-]1C#N: 76.9 ± 0.5
CP(C)(=O)c1cccc(O)c1 → CP(C)(=O)C1=CC(=O)CC=C1: 75.1 ± 0.8
CC([O-])(O)Cc1ccccc1 → CC(O)(O)Cc1c[c-]ccc1: 75.3 ± 0.5